Computed reactions, easiest found (gas phase, electronic energies; reactants and products apart; machine-learned potential, ±3 kJ/mol)

# CBC.CCCF
→ CB(C)CCCF.[H][H]: energy change 15 kJ/mol; barrier 130 kJ/mol
→ CB(C)C(C)CF.[H][H]: energy change 17 kJ/mol; barrier 146 kJ/mol
→ C.CBCCCF: energy change -7 kJ/mol; barrier 157 kJ/mol
→ C.CBC(C)CF: energy change 0 kJ/mol; barrier 171 kJ/mol
→ CB(C)F.CCC: energy change -235 kJ/mol; barrier 177 kJ/mol

* * *

# CBC.OB(O)CF
→ CB(C)OB(O)CF.[H][H]: energy change -102 kJ/mol; barrier 92 kJ/mol
→ C.CBC(F)B(O)O: energy change -12 kJ/mol; barrier 183 kJ/mol

* * *

# CBC.FCC1CCC1
→ CB(C)F.CC1CCC1: energy change -237 kJ/mol; barrier 174 kJ/mol
→ CB(C)CCC(C)CF: energy change -156 kJ/mol; barrier 224 kJ/mol

* * *

# CBC.FCc1ccccc1
→ CB(C)C1(CF)C=CC=CC1: energy change 5 kJ/mol; barrier 108 kJ/mol  (addition)
→ CB(C)F.Cc1ccccc1: energy change -245 kJ/mol; barrier 143 kJ/mol
→ CB(C)C1C=CCC=C1CF: energy change -6 kJ/mol; barrier 168 kJ/mol  (addition)
→ CB(C)C1C=CCC(CF)=C1: energy change -1 kJ/mol; barrier 172 kJ/mol  (addition)
→ CB(C)[C@@H]1C=C[C@@H](CF)C=C1: energy change 5 kJ/mol; barrier 175 kJ/mol  (addition)
→ CB(C)C1(CF)C=CCC=C1: energy change 4 kJ/mol; barrier 181 kJ/mol  (addition)
→ CBCC1C=CCC(CF)=C1: energy change 50 kJ/mol; barrier 270 kJ/mol  (addition)
→ CBC[C@@H]1C=C[C@@H](CF)C=C1: energy change 55 kJ/mol; barrier 272 kJ/mol  (addition)